Calculated reactions, lowest barriers found (electronic energies, gas phase; reactants and products apart; closed-shell steps only; machine-learned potential)

{
 "reactant": "CON=C=C=C=C(Br)C(C)O",
 "reactions_kcal_mol": [
  {
   "product": "CO/N=C/C#C/C(Br)=C(\\C)O",
   "barrier": 49.5,
   "reaction_energy": -30.9,
   "error": 0.8,
   "type": "[1,5] hydrogen shift"
  },
  {
   "product": "CC=O.CON=C=C=C=CBr",
   "barrier": 75.0,
   "reaction_energy": 17.4,
   "error": 0.8,
   "type": "loss of acetaldehyde"
  }
 ]
}

{
 "reactant": "CC12O[S+]1[C-]2O.FC(Cl)C(=S)S",
 "reactions_kcal_mol": [
  {
   "product": "C[C@]1(SC(=S)[C@@H](F)Cl)OS[C@@H]1O",
   "barrier": 20.1,
   "reaction_energy": -24.6,
   "error": 0.9
  },
  {
   "product": "CC(=O)[C@](O)(SS)C(=S)[C@H](F)Cl",
   "barrier": 23.6,
   "reaction_energy": -56.8,
   "error": 0.9
  }
 ]
}

{
 "reactant": "C=C(S)/C=N/S.FC1=CCCC1",
 "reactions_kcal_mol": [
  {
   "product": "F[C@]12CCC[C@H]1CC(S)=CN2S",
   "barrier": 21.3,
   "reaction_energy": -40.6,
   "error": 0.8,
   "type": "[4+2] cycloaddition"
  },
  {
   "product": "FC1(CC(=S)/C=N/S)CCCC1",
   "barrier": 23.0,
   "reaction_energy": -28.1,
   "error": 0.8,
   "type": "addition"
  },
  {
   "product": "F[C@H]1CCC[C@@H]1CC(=S)/C=N/S",
   "barrier": 25.7,
   "reaction_energy": -26.5,
   "error": 0.8,
   "type": "addition"
  },
  {
   "product": "FC12CCCC1C/C(=C\\[N-]S)[SH+]2",
   "barrier": 32.3,
   "reaction_energy": 9.1,
   "error": 2.2,
   "type": "[3+2] cycloaddition"
  },
  {
   "product": "C=C(S)[C@H](NS)[C@@H]1CCC=C1F",
   "barrier": 38.9,
   "reaction_energy": -11.6,
   "error": 0.8,
   "type": "addition"
  },
  {
   "product": "C=C(S)CN(S)C1CCC=C1F",
   "barrier": 47.7,
   "reaction_energy": -8.0,
   "error": 0.9,
   "type": "addition"
  },
  {
   "product": "FC1=CCC(C/C(S)=C\\NS)C1",
   "barrier": 51.4,
   "reaction_energy": -13.8,
   "error": 0.8,
   "type": "addition"
  }
 ]
}